Calculated reactions, lowest barriers found (gas phase, electronic energies; reactants and products apart; closed-shell steps only; machine-learned potential)

product, barrier, reaction energy (kcal/mol)

COCn1cccc1
COCC1C=CC=N1	59.8 ± 0.6	12.9 ± 0.6  ([1,5] shift of a group)
C1=CC2COCN2C1	70.9 ± 0.6	9.6 ± 0.6
C=O.Cn1cccc1	78.0 ± 0.6	13.0 ± 0.6  (loss of formaldehyde)
C.O=Cn1cccc1	91.7 ± 2.1	-9.5 ± 0.6  (loss of methane)
C=O.CC1C=CN=C1	103.7 ± 0.6	25.0 ± 0.6  (loss of formaldehyde)


COCC(O)(O)c1ccc(C#N)cc1
COCC(=O)c1ccc(C#N)cc1.O	48.2 ± 1.0	11.2 ± 1.0  (loss of water)
COC.N#Cc1ccc(C(=O)O)cc1	84.9 ± 1.0	1.3 ± 1.0


C#CSCPO.Cn1cccn1
CN1C2C=CN1C(SCPO)=C2	35.9 ± 0.9	11.2 ± 0.8  ([4+2] cycloaddition)


OC(O)CCc1ccccc1
O.O=CCCc1ccccc1	47.0 ± 0.4	11.0 ± 0.4  (loss of water)
OC1(O)CCC2=CC=CCC21	99.0 ± 2.0	15.2 ± 0.5


C=CN(C)OC(=O)OC
C/N=C\COC(=O)OC	32.4 ± 0.6	-33.6 ± 0.6  ([3,3] sigmatropic shift)
C=CN=C.COC(=O)O	36.3 ± 0.6	-23.4 ± 0.6
COC(=O)OC1CN1C	42.5 ± 0.7	-22.6 ± 0.6
C=C=NC.COC(=O)O	45.8 ± 0.6	-18.5 ± 0.6
C/N=C/COC(=O)OC	49.6 ± 2.1	-37.2 ± 0.6  ([3,3] sigmatropic shift)


CCC(C)(O)CS
CC/C(C)=C\S.O	68.6 ± 0.5	14.6 ± 0.5  (loss of water)
C=C(CC)CS.O	68.6 ± 0.5	16.6 ± 0.5  (loss of water)
C/C=C(/C)CS.O	72.0 ± 0.5	15.4 ± 0.5  (loss of water)
CCCC(C)=O.S	75.7 ± 0.5	8.5 ± 0.5  (loss of hydrogen sulfide)
C=S.CCC(C)O	79.8 ± 0.5	30.9 ± 0.5
CCC(C)=O.CS	87.1 ± 0.5	11.7 ± 0.5  (loss of methanethiol)
C.CCC(=O)CS	87.4 ± 0.5	9.5 ± 0.5  (loss of methane)
CC.CC(=O)CS	87.7 ± 0.5	12.1 ± 0.5  (loss of ethane)


C=CC(O)(O)CCF
C=CC(=O)CCF.O	45.5 ± 0.6	7.8 ± 0.6  (loss of water)
C=CF.CC=C(O)O	66.2 ± 0.6	25.1 ± 0.6
C=CC(O)(O)C=C.F	68.3 ± 0.6	15.9 ± 0.6  (loss of hydrogen fluoride)
C=C/C(O)=C\CF.O	70.1 ± 0.6	17.8 ± 0.6  (loss of water)
C[C@@H]1O[C@@]1(O)CCF	70.7 ± 0.6	10.6 ± 0.6
C[C@@H]1O[C@]1(O)CCF	70.7 ± 0.6	10.3 ± 0.6
C=C/C(O)=C/CF.O	72.1 ± 0.6	15.7 ± 0.6  (loss of water)
C=C.O=C(O)CCF	80.5 ± 0.6	1.8 ± 0.6  (loss of ethylene)
C=CC(=O)O.CCF	82.1 ± 0.6	-1.9 ± 0.6


CC(O)(O)c1ccc(C(F)(F)F)cc1
CC(=O)c1ccc(C(F)(F)F)cc1.O	44.9 ± 1.0	6.5 ± 1.0  (loss of water)
C=C(O)c1ccc(C(F)(F)F)cc1.O	71.2 ± 1.0	18.0 ± 1.0  (loss of water)
CC(=O)O.FC(F)(F)c1ccccc1	78.2 ± 1.0	-0.9 ± 1.0  (loss of acetic acid)
C.O=C(O)c1ccc(C(F)(F)F)cc1	80.6 ± 1.0	-4.3 ± 1.0  (loss of methane)
C[C@@]1(O)O[C@]12C=C[C@H](C(F)(F)F)C=C2	91.2 ± 1.0	43.1 ± 1.0


O=C=NOC1(Cl)NCO[SiH2]1
O=C=NC1(Cl)NCO[SiH2]O1	26.1 ± 0.7	-86.1 ± 0.7
O=C=N[SiH2]OCNC(=O)Cl	29.3 ± 2.1	-101.4 ± 0.7
Cl.O=C=NOC1=[SiH]OCN1	34.2 ± 0.7	37.9 ± 0.7  (loss of hydrogen chloride)


CCC(S)=C=C=O
CCC(=S)C=C=O	25.5 ± 0.5	-17.9 ± 0.5  ([1,3] hydrogen shift)
CCC(=S)C#CO	45.8 ± 0.5	17.4 ± 0.5  ([1,5] hydrogen shift)
C=C.O=CC#CS	62.6 ± 0.5	36.3 ± 0.5  (loss of ethylene)


CC/N=C1/C2=NSC1BC2
CC[n+]1snc2c1C=[BH-]C2	21.0 ± 2.1	-65.7 ± 0.7  ([1,3] shift of a group)
CC/N=C1/C2=CBC1SN2	41.9 ± 0.7	3.9 ± 0.7  ([1,3] hydrogen shift)
BCc1nscc1/N=C/C	44.5 ± 0.7	-55.3 ± 0.7


CC[C@@]1(CCl)OC[C@]1(C)P
C=O.CC/C(CCl)=C(\C)P	61.5 ± 0.7	12.1 ± 0.7  (retro-[2+2] cycloaddition)
C=C(C)P.CCC(=O)CCl	62.8 ± 0.7	1.9 ± 0.7  (retro-[2+2] cycloaddition)
CC/C(=C\Cl)C(C)(P)CO	63.1 ± 0.7	-3.9 ± 0.7